Ring closure (ring of 4), calculated barrier and reaction energy (gas phase, electronic energies; from a machine-learned potential, ±0.5 kcal/mol)

barrier, reaction energy in kcal/mol
C=C(O)/C=C/C#N>>N#CC1C=C(O)C1  45  +11
C=C(O)/C=C/CC#N>>N#CCC1C=C(O)C1  46  +9
C=C/C=C\CF>>FCC1C=CC1  45  +9
C=CC(=C)CCO>>OCCC1=CCC1  47  +10
C=C/C=C/C#N>>N#CC1C=CC1  45  +13
C=C(/C=C/OC(F)(F)F)OC(F)(F)F>>FC(F)(F)OC1=CC(OC(F)(F)F)C1  38  +6
C=CC(=C)/C=C/C1CC1>>C1=C(/C=C/C2CC2)CC1  44  +7
C=CC(=C)C(N)=O>>NC(=O)C1=CCC1  42  +8
C=CC(=C)C(=C)C>>C=C(C)C1=CCC1  42  +5
C=C(/C=C/C(F)(F)F)OC>>COC1=CC(C(F)(F)F)C1  47  +5
C=C(/C=C/C(C)(C)C)P(C)C>>CP(C)C1=CC(C(C)(C)C)C1  44  +8
C=CC(=C)CC(=O)O>>O=C(O)CC1=CCC1  46  +9
C=C(C)C(=C)CC(C)C>>CC1=C(CC(C)C)CC1  45  +8
C=CC(=C)CF>>FCC1=CCC1  45  +10
C=C(/C=C/F)C(C)=O>>CC1=C(/C=C/F)CO1  54  +26